Calculated reactions (gas phase, no zero-point energy; relative to separate molecules; closed-shell steps only)

product, barrier (kcal/mol)

C1CO1.OO
OCCOO	47.5 ± 0.2
COCOO	73.5 ± 0.2


C[Si](C)(S)CN.N=C1NC(O)O1
C[Si](C)(S)CNC(=N)NC(O)O	31.2 ± 0.8


C=C(OC)[SiH](C)O
CO[C@@]1(C)O[Si@H]1C	54.4 ± 0.5
C=C[Si](C)(O)OC	65.2 ± 0.5
C.C=C(OC)[SiH]=O	67.3 ± 0.5  (loss of methane)
C.C[Si]1(O)CC1=O	77.6 ± 0.5  (loss of methane)
C=C1OC[Si]1(C)O.[H][H]	81.4 ± 0.5  (loss of hydrogen)
C=COC.C=[SiH]O	87.5 ± 0.5


c1ccc(OC2CO2)cc1
O=CCC1C=CC=CC1=O	45.9 ± 0.4
O=CCOc1ccccc1	56.1 ± 0.5
CC(=O)Oc1ccccc1	62.0 ± 2.1
C=COC1C=CC=CC1=O	62.3 ± 2.0
C1=C[C@@H]2C(=CC1)O[C@@H]1O[C@@H]12	97.7 ± 0.4
O=C1CO1.c1ccccc1	100.4 ± 0.4


CC(=O)OC1CO1.N
C[C@@](N)(O)O[C@@H]1CO1	39.2 ± 0.6  (addition)
CC(=O)O[C]CO.N	62.9 ± 0.6
C.NC(=O)OC1CO1	78.2 ± 0.6


NCOC(N)=C=O
C=N.NC(=O)C=O	28.3 ± 0.5
NC1=C(O)NCO1	36.1 ± 0.5
NC1OCNC1=O	51.1 ± 0.6


C=CC(/N=C/NC)=N\C
C=C/C(=N\C)N/C=N/C	45.9 ± 0.6  ([1,3] hydrogen shift)


C[Si@@H](S)[C@H](Cl)OC(=O)F
C[Si@H]1O[C@@](F)(S)O[C@H]1Cl	42.3 ± 0.6
C[Si@H]1S[C@@](O)(F)O[C@H]1Cl	42.5 ± 0.6
C[Si@H]1S[C@](O)(F)O[C@H]1Cl	43.5 ± 0.6
C[Si@H](OC(=O)F)[C@H](S)Cl	45.2 ± 0.6
C[Si@@H](F)[C@H](Cl)OC(=O)S	45.8 ± 0.6
C[Si@@](F)(S)[C@H](Cl)OC=O	49.9 ± 0.6
C[C@@H](OC(=O)F)[Si@@H](S)Cl	52.7 ± 0.6
C[Si@H]1SC(=O)O[C@H]1Cl.F	54.2 ± 0.6  (loss of hydrogen fluoride)


N#Cc1ccc(C2CO2)cc1
N#Cc1ccc(CC=O)cc1	53.3 ± 2.1
CC(=O)c1ccc(C#N)cc1	64.2 ± 2.2
N#CC12C=CC(=COC1)C=C2	98.9 ± 2.1  ([1,5] shift of a group)


C=P(C)(C)C.CC(=O)CC1CO1
C/C(=C/C1CO1)OP(C)(C)(C)C	9.2 ± 0.8  (addition)
CC(=O)CC(C=P(C)(C)C)CO	48.2 ± 1.0


CC(CC(=O)Br)ON
C[C@@H]1C[C@@](O)(Br)NO1	36.6 ± 0.6
Br.CC(C=C=O)ON	44.1 ± 0.6  (loss of hydrogen bromide)
C=CCC(=O)Br.NO	69.1 ± 0.6
CC(/C=C(/O)Br)ON	77.5 ± 0.6  ([1,3] hydrogen shift)


C#[N+][O-].FC(F)C1CO1
FC(F)C1C=NOCO1	54.1 ± 0.7
[CH]N1OCC(C(F)F)O1	57.3 ± 0.6